Loss of hydrogen, calculated barrier and reaction energy (gas phase, no zero-point energy; products apart, ions in contact; closed-shell steps only; from a machine-learned potential)

barrier, reaction energy in kJ/mol
C[C+](C)CO | C=C(C)C=[OH+].[H][H] | 250 ± 1 | +75 ± 1
S/C=C1\NP1 | S=CC1=PN1.[H][H] | 255 ± 2 | +171 ± 1
CN/C=C(\F)CO | C/N=C\C(F)=C\O.[H][H] | 405 ± 2 | +127 ± 2
OCCC(F)Cl | O=CCC(F)Cl.[H][H] | 394 ± 2 | +113 ± 2
CNC(C)([SiH3])SCO | CNC1(C)[SiH2]OCS1.[H][H] | 188 ± 2 | -53 ± 2
NC1=C[SiH2]C(S)C1 | NC1=C[SiH2]SC=C1.[H][H] | 306 ± 2 | +55 ± 2
C#CC(S)BN | C#CC1SB1N.[H][H] | 197 ± 2 | +78 ± 2
O=C1C=C(S)CO1 | O=C=CC(=S)C=O.[H][H] | 323 ± 2 | +200 ± 2
CC(=[NH2+])OC(C)(C)C | C=C(N)/[O+]=C(\C)CC.[H][H] | 470 ± 3 | +265 ± 2
CBC(O)=C1CCC1 | C[B-](C#[O+])=C1CCC1.[H][H] | 310 ± 2 | +92 ± 2